Computed reactions and their energies (gas phase, no zero-point energy; products apart; closed-shell steps only; machine-learned potential)

Reactions of CC1=NO[C@@H]2C[C@H]1N2
- C/C(=C/CC=N)N=O: energy change 9.6 ± 0.6 kcal/mol
- C/C(=N/O)C1C=CN1: energy change 14.0 ± 0.6 kcal/mol
- C=C/C(C)=N\OC=N: energy change -3.3 ± 0.6 kcal/mol
- C[C@H](N=O)[C@H]1CC=N1: energy change 22.4 ± 0.6 kcal/mol
- C=C1NO[C@@H]2C[C@H]1N2: energy change 13.9 ± 0.6 kcal/mol  ([1,3] hydrogen shift)

Reactions of N#Cc1ccc(CC(=O)C([O-])c2ccccc2)cc1
- N#Cc1ccc(CC([O-])(C=O)c2ccccc2)cc1: energy change -1.7 ± 1.3 kcal/mol  ([1,2] shift of a group)
- N#Cc1ccc(C/C([O-])=C(\O)c2ccccc2)cc1: energy change -6.6 ± 1.3 kcal/mol  ([1,2] hydrogen shift)

Reactions of NC(NS)OC#CCO
- N/C=N\S.O=C=CCO: energy change -24.7 ± 0.6 kcal/mol
- N=CN.O=C=C(S)CO: energy change -33.8 ± 0.6 kcal/mol

Reactions of CNC1=CCSC(CCl)N1
- C=CC(=N)NC.S=CCCl: energy change 30.1 ± 0.7 kcal/mol  (retro-[4+2] cycloaddition)
- C[NH2+]C1=CCSC(CCl)[N-]1: energy change 34.7 ± 0.7 kcal/mol  ([1,3] hydrogen shift)
- CNC1=CCSCC(Cl)N1: energy change -1.5 ± 0.7 kcal/mol
- C/N=C1/CCSC(CCl)N1: energy change -6.3 ± 0.7 kcal/mol  ([1,3] hydrogen shift)
- C[N-]C1=CCSC(CCl)[NH2+]1: energy change 40.5 ± 0.7 kcal/mol  ([1,3] hydrogen shift)
- CNC(=C/CS)/N=C/CCl: energy change 16.4 ± 0.7 kcal/mol
- CNC1=NC(CCl)SCC1: energy change -10.5 ± 0.7 kcal/mol  ([1,3] hydrogen shift)